Computed reactions, easiest found (electronic energies, gas phase; relative to separate molecules; products apart, ions in contact; closed-shell steps only; machine-learned potential)

CS/C(=C/O)C(N)O
  CS/C(C=O)=C\N.O   barrier 24.2 ± 0.6 kcal/mol   energy change 1.8 ± 0.6 kcal/mol
  CS/C(C=N)=C/O.O   barrier 53.2 ± 0.6 kcal/mol   energy change 7.1 ± 0.6 kcal/mol
  CS/C(=C\N)C(O)O   barrier 59.3 ± 0.6 kcal/mol   energy change -1.9 ± 0.6 kcal/mol
  CS/C=C/O.NC=O   barrier 71.9 ± 0.6 kcal/mol   energy change 8.0 ± 0.6 kcal/mol

CCOC(=N)C(C)CC
  C=C.CCC(C)C(N)=O   barrier 56.7 ± 0.6 kcal/mol   energy change 5.5 ± 0.6 kcal/mol
  CCC(C)C#N.CCO   barrier 63.5 ± 0.6 kcal/mol   energy change 10.9 ± 0.6 kcal/mol
  CCC(C)=C=N.CCO   barrier 84.0 ± 0.6 kcal/mol   energy change 38.0 ± 0.6 kcal/mol
  CCCC.CCOC#N   barrier 106.6 ± 0.6 kcal/mol   energy change 27.4 ± 0.6 kcal/mol

CC1=CC(O)C1.CNC(F)N=S
  CN[C@@H](F)NS[C@@]1(C)C=C(O)C1   barrier 10.7 ± 2.2 kcal/mol   energy change -43.9 ± 2.2 kcal/mol
  CN/C(F)=N\S[C@H]1[C@H](C)C[C@@H]1O   barrier 15.8 ± 2.2 kcal/mol   energy change -53.5 ± 2.2 kcal/mol
  CN([C@@H](F)N=S)[C@]1(C)C[C@@H](O)C1   barrier 58.4 ± 2.2 kcal/mol   energy change -21.7 ± 2.2 kcal/mol

C/C(O)=C(/C)Cl.CCOPO
  CCOPO[C@@](C)(Cl)[C@H](C)O   barrier 48.8 ± 0.8 kcal/mol   energy change -17.6 ± 0.8 kcal/mol
  CCOP(O)[C@@](C)(Cl)[C@H](C)O   barrier 54.7 ± 0.8 kcal/mol   energy change -31.2 ± 0.8 kcal/mol

O=C=C=CN=O
  C#CC(=O)N=O   barrier 27.5 ± 2.0 kcal/mol   energy change 3.3 ± 2.0 kcal/mol
  O=C=C=C=NO   barrier 61.8 ± 2.1 kcal/mol   energy change -13.1 ± 2.0 kcal/mol
  O=C1C=C=NO1   barrier 74.9 ± 2.0 kcal/mol   energy change 7.4 ± 2.0 kcal/mol

CC(O)(Cl)SCBr
  CC(=O)SCBr.Cl   barrier 28.2 ± 0.5 kcal/mol   energy change 0.1 ± 0.5 kcal/mol
  C=C(O)SCBr.Cl   barrier 47.6 ± 0.5 kcal/mol   energy change 19.8 ± 0.5 kcal/mol
  CC(=O)Cl.SCBr   barrier 48.4 ± 0.5 kcal/mol   energy change 6.4 ± 0.5 kcal/mol
  CC(O)(CBr)SCl   barrier 53.2 ± 0.5 kcal/mol   energy change 2.3 ± 0.5 kcal/mol

CC(=O)SC(Br)NC=C(P)P
  CC(=O)S/C=[NH+]/C=C(P)P.[Br-]   barrier 20.6 ± 0.8 kcal/mol   energy change 7.0 ± 0.8 kcal/mol
  CC(=O)SC(Br)N/C=C(\[PH-])[PH3+]   barrier 49.5 ± 0.8 kcal/mol   energy change 39.5 ± 0.8 kcal/mol
  CC(=O)SC(Br)NCC(=P)P   barrier 55.0 ± 0.8 kcal/mol   energy change 4.1 ± 0.8 kcal/mol

CC(S)SC#N.COC1=CCS1
  CO[C@@]1(S[C@@H](C)SC#N)CCS1   barrier 19.6 ± 0.8 kcal/mol   energy change -24.4 ± 0.8 kcal/mol